Dissociation: 6 computed examples (gas phase, no zero-point energy; products in contact)

barrier, reaction energy in kJ/mol
CC[C@H](Br)N[C@](C)(S)OC | CC/C=[NH+]/C(C)(S)OC.[Br-] | 83 ± 3 | +36 ± 3
CNC(C)(C)C(C)C(O)=S | C/C=C(/O)[S-].C[NH+]=C(C)C | 131 ± 3 | +124 ± 3
CC(=O)N(C)CCl | C=[N+](C)C(C)=O.[Cl-] | 159 ± 2 | +153 ± 2
CC(=O)N(C)COC(F)(F)F | C=[N+](C)C(C)=O.[O-]C(F)(F)F | 161 ± 3 | +143 ± 3
CN(CCl)C(=O)CCF | C=[N+](C)C(=O)CCF.[Cl-] | 164 ± 3 | +143 ± 3
CC(N(C)C)N(O)P(C)C | CC([N+]#P(C)C)N(C)C.[OH-] | 222 ± 9 | +209 ± 9